Calculated reactions, lowest barriers found (gas phase, no zero-point energy; reactants and products apart; closed-shell steps only; from a machine-learned potential)

# C[C@H](F)[C@@H]1[SiH2]CC=C1N=O
1. C[C@H](F)[C@@H]1[SiH2]C[C@@H]2ON=C21; ΔE 9.0 ± 0.7 kcal/mol, barrier 37.0 ± 0.7 kcal/mol
2. CCF.O=NC1=C[SiH2]C=C1; ΔE 27.6 ± 2.1 kcal/mol, barrier 79.8 ± 0.7 kcal/mol

* * *

# CCOC1(F)CNCN1
1. CCOC1=NCNC1.F; ΔE 6.5 ± 0.7 kcal/mol, barrier 30.1 ± 0.6 kcal/mol
2. CCO.FC1=NCNC1; ΔE 18.9 ± 0.6 kcal/mol, barrier 58.7 ± 0.6 kcal/mol
3. C=NC(F)(CN)OCC; ΔE 12.2 ± 0.6 kcal/mol, barrier 63.6 ± 0.6 kcal/mol

* * *

# C=C[C@H](S)[C@](C)(N)C(C)C
1. C/C=C\S.CC(=N)C(C)C; ΔE 12.1 ± 0.7 kcal/mol, barrier 52.1 ± 0.7 kcal/mol
2. C/C=C/S.CC(C)=C(C)N; ΔE 16.0 ± 0.7 kcal/mol, barrier 52.4 ± 0.7 kcal/mol
3. C/C=C(/S)C(C)(N)C(C)C; ΔE 0.7 ± 0.7 kcal/mol, barrier 68.1 ± 0.7 kcal/mol
4. CC(C)[C@@]1(C)N[C@@H](C)[C@@H]1S; ΔE -0.7 ± 0.7 kcal/mol, barrier 69.5 ± 0.7 kcal/mol
5. CC(C)[C@@]1(C)N[C@H](C)[C@@H]1S; ΔE 1.5 ± 0.7 kcal/mol, barrier 71.5 ± 0.7 kcal/mol
6. C[C@H]1C[C@@H](C)[C@H](S)[C@]1(C)N; ΔE -20.8 ± 0.7 kcal/mol, barrier 93.0 ± 0.8 kcal/mol
7. CC(C)[C@@]1(C)NCC[C@@H]1S; ΔE -11.5 ± 0.7 kcal/mol, barrier 98.4 ± 0.7 kcal/mol

* * *

# CCC1CCN=C1CON
1. C=C1NCCC1CC.N=O; ΔE 28.9 ± 2.1 kcal/mol, barrier 46.7 ± 0.7 kcal/mol
2. CCC1CCN/C1=C/ON; ΔE 8.3 ± 0.7 kcal/mol, barrier 71.4 ± 0.7 kcal/mol
3. CC.NOCC1=CCC=N1; ΔE 20.6 ± 0.7 kcal/mol, barrier 80.5 ± 0.7 kcal/mol
4. C=C1N=CCC1CC.NO; ΔE 13.0 ± 0.7 kcal/mol, barrier 94.0 ± 0.7 kcal/mol

* * *

# N=C/N=C\Cl.OCPC(F)F
1. Cl.N=C/N=C\OCPC(F)F; ΔE -2.0 ± 0.8 kcal/mol, barrier 33.1 ± 0.8 kcal/mol

* * *

# C=C(ON)[C@H]1C[C@H](C)C1=C
1. C=C1ON[C@]2(C)[C@@H](C)C[C@H]12; ΔE -20.6 ± 0.7 kcal/mol, barrier 54.1 ± 0.7 kcal/mol

* * *

# C1N[C@H]2OC[C@@H]1O2
1. OCC1CN=CO1; ΔE -6.5 ± 0.5 kcal/mol, barrier 46.5 ± 0.5 kcal/mol
2. OC1CN=COC1; ΔE -5.0 ± 0.5 kcal/mol, barrier 51.8 ± 0.5 kcal/mol
3. OC1NC=CCO1; ΔE -3.9 ± 0.5 kcal/mol, barrier 77.6 ± 0.5 kcal/mol

* * *

# CC(C)COC1=CC1
1. C=C(C)C.O=C1CC1; ΔE -7.5 ± 0.3 kcal/mol, barrier 47.4 ± 0.3 kcal/mol
2. C=CC(=O)CC(C)C; ΔE -55.0 ± 0.3 kcal/mol, barrier 70.1 ± 0.3 kcal/mol
3. C1=CC1.C=CC.C=O; ΔE 40.8 ± 0.3 kcal/mol, barrier 96.2 ± 0.3 kcal/mol

* * *

# CC(CO)(CS)CNP
1. C=S.CC(CO)CNP; ΔE 29.4 ± 0.6 kcal/mol, barrier 78.9 ± 0.6 kcal/mol
2. C=O.CC(CS)CNP; ΔE 21.3 ± 0.6 kcal/mol, barrier 92.5 ± 0.6 kcal/mol

* * *

# C[C@]1(C(=O)F)C[C@@H]1N
1. CC(=C=O)CC(N)F; ΔE 8.3 ± 0.6 kcal/mol, barrier 41.8 ± 0.6 kcal/mol
2. CC(CC=N)C(=O)F; ΔE -7.2 ± 0.6 kcal/mol, barrier 41.9 ± 0.7 kcal/mol
3. C/C(N)=C(/C)C(=O)F; ΔE -16.2 ± 0.6 kcal/mol, barrier 64.3 ± 2.1 kcal/mol
4. CC(=C=O)C(N)CF; ΔE 16.3 ± 0.6 kcal/mol, barrier 77.9 ± 0.6 kcal/mol
5. CC(C)(C=N)C(=O)F; ΔE -7.5 ± 0.6 kcal/mol, barrier 89.6 ± 0.6 kcal/mol

* * *

# OC/C(F)=C1\COCS1
1. C=C(F)C(=S)COCO; ΔE 9.3 ± 0.7 kcal/mol, barrier 60.8 ± 0.7 kcal/mol
2. OCC1(F)COCC1=S; ΔE -2.8 ± 0.6 kcal/mol, barrier 62.0 ± 0.7 kcal/mol
3. C=C(SC=O)C(F)CO; ΔE -7.5 ± 0.7 kcal/mol, barrier 74.5 ± 0.7 kcal/mol
4. F[C@]1([C@H]2COCS2)CO1; ΔE 5.2 ± 0.6 kcal/mol, barrier 76.2 ± 0.6 kcal/mol
5. F.OC=C=C1COCS1; ΔE 22.0 ± 0.6 kcal/mol, barrier 76.8 ± 0.6 kcal/mol
6. C=C(F)C1=COCS1.O; ΔE 6.6 ± 0.6 kcal/mol, barrier 78.6 ± 0.6 kcal/mol

* * *

# CC#C[SiH2]CCBr
1. C=C.CC#C[SiH2]Br; ΔE 0.2 ± 0.5 kcal/mol, barrier 47.9 ± 0.5 kcal/mol
2. Br.C=C[SiH2]C#CC; ΔE 22.5 ± 0.6 kcal/mol, barrier 57.2 ± 0.5 kcal/mol
3. C=CBr.CC=C=[SiH2]; ΔE 59.8 ± 0.5 kcal/mol, barrier 67.9 ± 0.6 kcal/mol
4. C=C=C=[SiH]CCBr.[H][H]; ΔE 63.8 ± 0.5 kcal/mol, barrier 79.0 ± 0.5 kcal/mol
5. CC1=C[SiH2]CC1Br; ΔE -22.1 ± 0.5 kcal/mol, barrier 83.2 ± 2.1 kcal/mol